Isomers by computed energy, kJ/mol (gas phase, no zero-point energy; best shapes found; ±2 kJ/mol)

| isomer | energy |
|---|---|
| CC1=NCN(N)C1C | 0 |
| C=NC(C)/C(C)=N/N | 38 |
| C=N/C(C)=C(\C)NN | 78 |

| isomer | energy |
|---|---|
| CC(=N)C(C)CCBr | 0 |
| C=C(N)C(C)CCBr | 12 |
| C=C([NH3+])[C-](C)CCBr | 279 |
| [CH-]=C([NH3+])C(C)CCBr | 318 |